Calculated reactions, lowest barriers found (gas phase, electronic energies; products apart; closed-shell steps only; machine-learned potential)

C=Cc1ccc(C(N)=O)o1

| product | reaction energy (kJ/mol) | barrier (kJ/mol) | kind |
|---|---|---|---|
| C=Cc1ccc(C(=N)O)o1 | 48 ± 3 | 194 ± 3 | [1,3] hydrogen shift |
| C=Cc1ccco1.N=C=O | 84 ± 3 | 315 ± 3 | loss of isocyanic acid |

* * *

C=C(C)c1ccc(CC(C)=O)o1

| product | reaction energy (kJ/mol) | barrier (kJ/mol) | kind |
|---|---|---|---|
| CC(=O)CC1=CC2CC(C)=C2O1 | 181 ± 2 | 259 ± 2 | ring closure (ring of 4) |
| C=C(C)C1C=CC2(CC(=O)C2)O1 | 121 ± 2 | 291 ± 2 |  |
| C=C1CC=C(C(=C)C)O1.C=C=O | 185 ± 2 | 313 ± 2 | loss of ketene |

* * *

CSc1ccc(N)o1

| product | reaction energy (kJ/mol) | barrier (kJ/mol) | kind |
|---|---|---|---|
| CSC1=CCC(=N)O1 | 18 ± 2 | 324 ± 2 | [1,3] hydrogen shift |
| C=S.Nc1ccco1 | 119 ± 2 | 334 ± 9 |  |
| CSC1C=CC(=N)O1 | 7 ± 2 | 390 ± 2 | [1,5] hydrogen shift |

* * *

O=C(O)c1ccco1

| product | reaction energy (kJ/mol) | barrier (kJ/mol) | kind |
|---|---|---|---|
| O=C=O.c1ccoc1 | -15 ± 1 | 283 ± 1 | loss of carbon dioxide |
| O=CC=C=CC(=O)O | 123 ± 2 | 389 ± 1 |  |
| C=C=CC(=O)C(=O)O | 140 ± 1 | 399 ± 1 |  |
| O=C=C1C=CC(O)O1 | 194 ± 1 | 429 ± 2 | [1,5] shift of a group |

* * *

COCc1ccc(C(=O)OC)o1

| product | reaction energy (kJ/mol) | barrier (kJ/mol) | kind |
|---|---|---|---|
| C=C1CC=C(C(=O)OC)O1.C=O | 109 ± 2 | 248 ± 2 | loss of formaldehyde |
| C.COC(=O)c1ccc(C=O)o1 | -12 ± 2 | 372 ± 9 | loss of methane |
| COCC(=O)CC#CC(=O)OC | 146 ± 2 | 428 ± 2 |  |

* * *

COOc1ccc(OC(C)=O)o1

| product | reaction energy (kJ/mol) | barrier (kJ/mol) | kind |
|---|---|---|---|
| COC1C=C(OC(C)=O)OC1=O | -273 ± 2 | 10 ± 2 | [1,3] shift of a group |